Computed reactions and their energies (electronic energies, gas phase; products apart; closed-shell steps only; ±0.8 kcal/mol)

reactant: CC(C)(CO)C(P)CN
product: CC(C)(C=P)CO.CN
reaction energy: 23 kcal/mol

reactant: CC(C)(CO)C(P)CN
product: CC(C)(CCN)COP
reaction energy: -5 kcal/mol

reactant: CC(C)(CO)C(P)CN
product: C=O.CC(C)C(P)CN
reaction energy: 23 kcal/mol

* * *

reactant: C=NN1CC[C@]12O[C@H](O)N2C
product: C/N=C\O.C=NN1CCC1=O
reaction energy: -4 kcal/mol

reactant: C=NN1CC[C@]12O[C@H](O)N2C
product: C=NN1CCC1(NC)OC=O
reaction energy: -13 kcal/mol

reactant: C=NN1CC[C@]12O[C@H](O)N2C
product: CN1[C@@H](O)O[C@]12CCN2.[C-]#[NH+]
reaction energy: 8 kcal/mol

reactant: C=NN1CC[C@]12O[C@H](O)N2C
product: C=NN1CC/C1=N/C.O=CO
reaction energy: 2 kcal/mol